Calculated reactions, lowest barriers found (electronic energies, gas phase; relative to separate molecules; closed-shell steps only; machine-learned potential, ±0.03 eV)

C1CP2OC12.CCO/C=N/C

| product | barrier (eV) | reaction energy (eV) | kind |
|---|---|---|---|
| CCO[C@H]1CC[C@@H]2OP2N1C | 2.88 | -1.75 |  |

C/C=C1\ON(CC)C[SiH2]1

| product | barrier (eV) | reaction energy (eV) | kind |
|---|---|---|---|
| C/C=C(\O)[SiH2]/C=N/CC | 2.55 | -1.37 |  |